Computed activation energies (gas phase, electronic energies; relative to separate molecules; closed-shell steps only)

reaction, barrier (kcal/mol)
CN1OC(O)=COC1(O)O>>CN=C(O)O.O=CC(=O)O,18.4 ± 0.7
CN1OC(O)=COC1(O)O>>CN1C(C(=O)O)OC1(O)O,24.9 ± 2.1
CN1OC(O)=COC1(O)O>>CN1OC(O)=COC1=O.O,43.3 ± 0.7
CN1OC(O)=COC1(O)O>>CN(O/C(O)=C\O)C(=O)O,44.0 ± 0.7
CN1OC(O)=COC1(O)O>>CN(OC(O)C=O)C(=O)O,47.1 ± 0.8
BrC1=NCCO1.C#CON=C=N>>C#CON(C=N)C1(Br)N=CCO1,46.5 ± 2.2